Computed reactions, easiest found (gas phase, electronic energies; products apart; closed-shell steps only)

product, barrier, reaction energy (kcal/mol)

Start: CO[C@]1(F)CC2=NC[C@H](C2)C1
CO[C@]1(F)C=C2C[C@@H](CN2)C1	61.8 ± 0.8	+9.8 ± 0.8
CO.FC1=CC2CN=C(C1)C2	73.9 ± 0.8	+25.4 ± 0.8
CO[C@]1(F)CC2=[NH+][CH-][C@H](C2)C1	75.7 ± 2.1	+29.1 ± 0.8
CO.FC1=CC2=NCC(C1)C2	78.0 ± 0.8	+31.9 ± 0.8
Start: C/N=C(\CCO)C(N)[SiH2]C
C=C(NC)C(N)[SiH2]C.C=O	42.9 ± 0.7	+22.7 ± 0.7
C/N=C(\C)C(N)[SiH2]C.C=O	92.7 ± 0.7	+17.8 ± 0.7
Start: CC1=NC(Cl)ONC1
CC1=CNOC=N1.Cl	40.5 ± 0.6	+16.4 ± 0.6
C=C1CNOC=N1.Cl	45.1 ± 0.6	+15.5 ± 0.6
C/C(C=N)=N/C(O)Cl	68.7 ± 0.6	-23.6 ± 0.6
C=C1CNOC(Cl)N1	69.5 ± 0.6	+5.0 ± 0.6
C/C(C=N)=N/C=O.Cl	70.0 ± 0.6	-20.0 ± 0.6
Start: C=CC(Cl)OC=C=CCC
CC/C=C(\C=O)C/C=C\Cl	31.5 ± 0.7	-32.6 ± 0.7
CC/C=C(\C=O)C/C=C/Cl	33.3 ± 0.7	-31.5 ± 0.7
C=C=COC=C=CCC.Cl	54.3 ± 0.7	+34.5 ± 0.7